Easiest reactions found, calculated (gas phase, electronic energies; reactants and products apart; closed-shell steps only; machine-learned potential)

C=C(CC)SO.O=C1CC(F)C1

| product | reaction energy (kcal/mol) | barrier (kcal/mol) |
|---|---|---|
| CCC(C)=S=O.OC1=CC(F)C1 | 4.4 ± 0.8 | 26.9 ± 0.9 |
| C/C=C(/C[C@@]1(O)C[C@H](F)C1)SO | -13.9 ± 0.8 | 27.8 ± 0.8 |
| CC[C@H](COC1=C[C@H](F)C1)SO | -1.6 ± 0.9 | 45.4 ± 0.8 |

C=CC(C)(CN)CS

| product | reaction energy (kcal/mol) | barrier (kcal/mol) |
|---|---|---|
| C/C=C(/C)CN.C=S | 25.8 ± 0.6 | 40.2 ± 0.6 |
| C/C=C(/C)CS.C=N | 19.4 ± 0.6 | 55.5 ± 0.6 |
| CC1(CS)CCNC1 | -11.0 ± 0.6 | 64.1 ± 0.6 |
| C[C@H]1NC[C@@]1(C)CS | 6.8 ± 0.6 | 71.9 ± 0.6 |
| C=CC(C)CN.C=S | 27.2 ± 0.6 | 77.0 ± 0.6 |
| C[C@H]1C[C@@]1(CN)CS | 4.9 ± 0.6 | 83.8 ± 0.6 |

CN([C@H](N)C=S)[Si@@H](C)O

| product | reaction energy (kcal/mol) | barrier (kcal/mol) |
|---|---|---|
| CN1[C@H](N)[C@H](S)O[Si@@H]1C | -5.6 ± 0.6 | 33.1 ± 0.6 |
| C=N[SiH](C)O.N/C=C/S | 18.1 ± 0.6 | 40.1 ± 0.6 |
| C[NH+](C(N)C=S)[SiH](C)[O-] | 19.2 ± 0.6 | 54.0 ± 0.6 |
| C.CN([SiH]=O)C(N)C=S | 32.5 ± 0.6 | 65.1 ± 0.6 |

C=C(C)C(O)[SiH3]

| product | reaction energy (kcal/mol) | barrier (kcal/mol) |
|---|---|---|
| C/C(=C/O)C[SiH3] | -7.0 ± 0.4 | 46.2 ± 0.4 |
| C=C(C)C1O[SiH2]1.[H][H] | 20.3 ± 0.4 | 63.3 ± 0.4 |
| C/C(=C/[SiH3])CO | -2.6 ± 0.4 | 65.1 ± 0.5 |
| CC1(C)OC1[SiH3] | 6.5 ± 0.4 | 66.7 ± 0.4 |

C=NCNOC.CO/C(F)=N/O

| product | reaction energy (kcal/mol) | barrier (kcal/mol) |
|---|---|---|
| C=NCN(OC)C(F)(NO)OC | -14.8 ± 0.8 | 44.2 ± 0.9 |
| CON/C=N\CN(O)C(F)OC | -17.8 ± 0.8 | 51.3 ± 0.8 |
| CONCN(C)CN(O)C(=O)F | -37.3 ± 0.8 | 63.7 ± 0.8 |

CC1(C)[C@H]2CCC[C@]21Br

| product | reaction energy (kcal/mol) | barrier (kcal/mol) |
|---|---|---|
| CC(C)=C1CCCC1Br | -13.3 ± 0.6 | 66.6 ± 2.1 |